Calculated start, saddle point and product (gas phase, no zero-point energy; ±0.5 kcal/mol)

OCn1ccnn1 → C=O.c1cn[nH]n1 (loss of formaldehyde)

12
reactant, positions in Å
C 1.37 -1.38 -0.69
C 1.08 -0.63 0.42
N -0.03 0.05 0.08
N -0.42 -0.27 -1.16
N 0.43 -1.14 -1.64
C -0.82 1.01 0.85
O -1.90 1.47 0.12
H 2.17 -2.07 -0.86
H 1.56 -0.52 1.37
H -1.15 0.51 1.76
H -0.16 1.84 1.12
H -1.87 1.03 -0.75

12
transition state, 26.7 kcal/mol above the reactant
C 1.31 -1.37 -0.75
C 1.15 -0.67 0.44
N 0.05 0.07 0.27
N -0.40 -0.17 -0.93
N 0.32 -1.03 -1.59
C -1.03 1.20 0.91
O -1.88 1.38 -0.04
H 2.07 -2.07 -1.03
H 1.72 -0.65 1.35
H -1.36 0.67 1.81
H -0.35 2.03 1.16
H -1.32 0.50 -0.99

12
product, 6.3 kcal/mol relative to the reactant
C 1.49 -1.57 -0.88
C 1.46 -0.94 0.36
N 0.40 -0.12 0.40
N -0.15 -0.29 -0.79
N 0.45 -1.13 -1.60
C -1.67 1.76 1.08
O -2.17 1.61 -0.01
H 2.18 -2.28 -1.29
H 2.12 -1.02 1.21
H -1.95 1.14 1.93
H -0.91 2.53 1.25
H -0.98 0.22 -1.04

Changing bonds at start, saddle and product (Å; atoms numbered as listed): N3–C6 1.46, 1.69, 2.88; O7–H12 0.97, 1.41, 2.10; N4–H12 1.99, 1.14, 1.01